Calculated barriers (gas phase, electronic energies; from a machine-learned potential, ±0.6 kcal/mol)

OC1=CN(S)OC(O)=N1
→ O=C(O)/N=C(O)\C=N\S: Ea = 0.5 kcal/mol